Computed barriers for different R in [R]C=CO with isoprene (addition) (gas phase, electronic energies; relative to separate molecules; lowest routes found; from a machine-learned potential, ±0.5 kcal/mol)

R = acetoxy: C=CC(=C)C.CC(=O)O/C=C\O → C=CC(C)(C)C(C=O)OC(C)=O

| R | barrier relative to R = H (kcal/mol) | reaction energy (kcal/mol) |
|---|---|---|
| H | 0.0 | -26.8 |
| acetyl | 9.5 | -13.4 |
| mercapto | 0.3 | -23.2 |
| acetoxy | 2.1 | -27.1 |
| bromo | 3.6 | -26.4 |
(R = H: 29.4 kcal/mol)